Calculated reactions (electronic energies, gas phase; relative to separate molecules; closed-shell steps only)

# C=C(CC)N1CC1=S
  C=C1N=C(CC)CS1   barrier 28.2 ± 0.6 kcal/mol  ([3,3] sigmatropic shift)
  CCC1=NC[C]SC1   barrier 34.2 ± 0.6 kcal/mol  ([2,3] sigmatropic shift)
  CC/C(C)=N/C=C=S   barrier 49.4 ± 0.6 kcal/mol
  C#CCC.SC1=NC1   barrier 65.2 ± 0.6 kcal/mol
  C=C=CC.SC1=NC1   barrier 67.5 ± 0.6 kcal/mol


# C1COCNN1
  [CH]NNCCO   barrier 59.7 ± 0.4 kcal/mol
  C=NNCCO   barrier 65.2 ± 0.4 kcal/mol
  N=COCCN   barrier 69.0 ± 2.0 kcal/mol
  [CH-]1N[NH2+]CCO1   barrier 74.1 ± 0.4 kcal/mol  (hydrogen shift)
  C=CNNCO   barrier 86.7 ± 0.5 kcal/mol
  CCNNC=O   barrier 94.3 ± 2.1 kcal/mol
  C1=NNCCO1.[H][H]   barrier 97.4 ± 0.5 kcal/mol  (loss of hydrogen)
  NC1COCN1   barrier 100.3 ± 0.5 kcal/mol


# [BH3-][O+]=S(=O)(Cl)CSC
  BO[SH](=O)(Cl)CSC   barrier 28.0 ± 0.6 kcal/mol  ([1,3] hydrogen shift)
  BOS(=O)CSC.Cl   barrier 46.4 ± 2.1 kcal/mol  (loss of hydrogen chloride)
  [BH3-][OH+]S(=O)(Cl)=CSC   barrier 69.0 ± 0.6 kcal/mol  ([1,3] hydrogen shift)
  B.CSC=S(=O)(O)Cl   barrier 69.4 ± 0.6 kcal/mol
  C=S.[BH3-][O+]=S(=C)(O)Cl   barrier 76.6 ± 0.6 kcal/mol


# CC1(N)C=CO1.CCC(=O)SC
  CCC(=O)SC[C@H]1CO[C@@]1(C)N   barrier 94.3 ± 0.9 kcal/mol  (addition)